Isomers by computed energy, kJ/mol (electronic energies, gas phase; best shapes found; ±3 kJ/mol)

C[SiH](C)O/C=C(/O)Cl  0
C[SiH](C)C(O)C(=O)Cl  17
C[SiH](C)/C(O)=C(\O)Cl  84

O=C1PC2=C1OCCC2  0
O=C1P2[C@H]3CCCO[C@]132  32
C=CCC1PC(=O)C1=O  37
O=C=C1OCCC=C1P  73
O=C=C1OCCCC1=P  82